Isomers by computed energy, eV (electronic energies, gas phase; best shapes found; machine-learned potential, ±0.02 eV)

C/C=C1\CCOC1N < NC=C1CCOCC1 < CC1OCC/C1=C/N < C/C=C(/C=N)CCO ≈ C/C=C(\C=N)CCO < C=C/C(=C\N)CCO
0.00, 0.06, 0.10, 0.28, 0.28, 0.49

---

C=C(N)C(C)(Cl)CC < CC/C(C)=C(/N)CCl < CC/C(C)=C(/[NH3+])[CH-]Cl
0.00, 0.09, 2.71

---

O=C=NCC/C(Cl)=N\O < O=NC1(Cl)CCNC1=O < O=NC1(Cl)CCN=C1O
0.00, 0.38, 0.85

---

C1CC2CP(C1)SN2 < NSP1C=CCCC1 < C=CCP(C=C)SN < C=CC/C=C\PSN
0.00, 0.41, 1.44, 1.62